Addition: 6 computed examples (electronic energies, gas phase; relative to separate molecules; closed-shell steps only)

barrier, reaction energy in kJ/mol
CC1(N=S)N=N1.O=C(Br)CNO>>CC1(NSN(O)CC(=O)Br)N=N1  91 ± 9  -113 ± 9
O=C/C=C\CF.[CH2-][S+](C)C>>C[S+](C)CC(/C=C/[O-])CF  40 ± 3  -69 ± 3
C/C=C(\N)N=S.C=CC(S)=C=O>>C=CC(=[SH+])C(=O)C(C)/C(N)=N\[S-]  66 ± 9  -119 ± 9
C=NCOCC.[C-]#[N+]C[C]N=S>>CCOCNC=C=NCC#[N+][S-]  273 ± 30  -77 ± 4
CC(=S)/N=C/Br.ClC1OCCO1>>C/C(=N/CBr)SC1(Cl)OCCO1  200 ± 4  -61 ± 4
C=CC(F)SC.CC(Cl)/C=C/O>>CS[C@H](F)[C@@H](C)[C@H](O)/C=C(/C)Cl  157 ± 4  -107 ± 4